[R]NC(C)=O with hydrogen bromide (addition): calculated barriers for 5 substituents R (gas phase, electronic energies; relative to separate molecules; lowest routes found; from a machine-learned potential, ±0.02 eV)

R = 2-thienyl: Br.CC(=O)Nc1cccs1 → CC(O)(Br)Nc1cccs1

R,barrier relative to R = H / eV,reaction energy / eV
ethyl,-0.14,0.10
methoxymethyl,-0.03,0.06
H,0.00,0.08
cyclopropyl,-0.06,0.02
2-thienyl,0.08,0.13
(R = H: 0.37 eV)